Computed reactions and barriers (gas phase, no zero-point energy; relative to separate molecules; products apart, ions in contact)

C=C(SN)[CH:4]=[CH2:3].O=NC1C([OH:2])=[CH:1]1>>C=C(SN)[CH2:4][CH2:3][C@@H:1]1C(=[O:2])[C@@H]1N=O
broken O2–H5; formed C1–C3, H5–C4
barrier 30.3 ± 0.8 kcal/mol; reaction energy -40.1 ± 0.9 kcal/mol

C=C[C:3](SN)=[CH2:4].O=N[CH:1]1C=[C:2]1O>>C=C[C@:3](SN)([C@:2]1(O)C=[C:1]1N=O)[CH3:4]
broken C1–H5; formed C2–C3, H5–C4
barrier 39.6 ± 0.8 kcal/mol; reaction energy -17.0 ± 0.8 kcal/mol

---

CC(/C=C(/C)[NH2:2])=[CH2:1]>>CC(=CC(C)=[NH:2])[CH3:1]
broken N2–H3; formed C1–H3
barrier 28.6 ± 0.5 kcal/mol; reaction energy -1.0 ± 0.5 kcal/mol

CC(/C=[C:2](/C)N)=[CH2:1]>>CC1=C[C:2](C)(N)[CH2:1]1
formed C1–C2
barrier 54.9 ± 0.5 kcal/mol; reaction energy +13.4 ± 0.5 kcal/mol

C=C(C)/C=C(/[CH3:1])[NH2:2]>>C=C(C)[CH-]C(=[CH2:1])[NH3+:2]
broken C1–H3; formed N2–H3
barrier 78.7 ± 0.5 kcal/mol; reaction energy +56.5 ± 0.5 kcal/mol

C=[C:1](/C=C(/C)[NH2:3])[CH3:2]>>C=[C:1]=CC(C)=[NH:3].[CH4:2]
broken C1–C2, N3–H4; formed C2–H4
barrier 82.1 ± 0.5 kcal/mol; reaction energy +31.6 ± 0.5 kcal/mol

CC(/C=C(\N)[CH3:2])=[CH2:1]>>CC(=CC(N)=[CH2:2])[CH3:1]
broken C2–H3; formed C1–H3
barrier 83.6 ± 0.6 kcal/mol; reaction energy +2.7 ± 0.5 kcal/mol

---

COC1=N[O:1][CH2:2]C=C1N>>CO/C(N=[O:1])=C(\N)C=[CH2:2]
broken O1–C2
barrier 32.2 ± 0.7 kcal/mol; reaction energy +19.0 ± 0.6 kcal/mol

COC1=[N:1]O[CH2:2]C=C1N>>COC1=C(N)C=[CH:2]O[NH:1]1
broken C2–H3; formed N1–H3
barrier 52.4 ± 0.6 kcal/mol; reaction energy +15.2 ± 0.6 kcal/mol

CO[C:1]1=NO[CH2:2]C=C1N>>CO[CH:1]1[N-]O[CH:2]=CC1=[NH2+]
broken C2–H3; formed C1–H3
barrier 53.1 ± 0.6 kcal/mol; reaction energy +26.5 ± 0.6 kcal/mol

COC1=NOC[CH:1]=C1[NH2:2]>>COC1=NOC[CH2:1]C1=[NH:2]
broken N2–H3; formed C1–H3
barrier 71.8 ± 0.6 kcal/mol; reaction energy -2.2 ± 0.6 kcal/mol

---

O=C(N1CC1)[C:1]1(F)[CH2:2][O:3][C:4]1=S>>O=C(N1CC1)[C:1](F)=[CH2:2].S=[C:4]=[O:3]
broken C1–C4, C2–O3
barrier 41.5 ± 0.8 kcal/mol; reaction energy -19.1 ± 0.8 kcal/mol

FC1(C(=[O:1])[N:2]2C[CH2:3]2)COC1=S>>FC1(C2=[N:2]C[CH2:3][O:1]2)COC1=S
broken N2–C3; formed O1–C3
barrier 44.6 ± 0.8 kcal/mol; reaction energy -14.2 ± 0.8 kcal/mol

F[C:2]1(C(N2CC2)=[O:1])C(=S)O[CH2:3]1>>F[C:2]1=C(N2CC2)[O:1][CH2:3]OC1=S
broken C2–C3; formed O1–C3
barrier 54.7 ± 0.8 kcal/mol; reaction energy +3.5 ± 0.8 kcal/mol

FC1(C(=[O:1])[N:2]2[CH2:3][CH2:4]2)COC1=S>>FC1(/C([OH:1])=[N:2]/[CH:4]=[CH2:3])COC1=S
broken N2–C3, C4–H5; formed O1–H5
barrier 57.6 ± 0.8 kcal/mol; reaction energy -4.9 ± 0.8 kcal/mol

O=C(C1(F)COC1=S)[N:1]1[CH2:2][CH2:3]1>>O=C(C1(F)COC1=S)/[N:1]=[CH:3]/[CH3:2]
broken N1–C2, C3–H4; formed C2–H4
barrier 62.5 ± 2.1 kcal/mol; reaction energy -14.9 ± 0.8 kcal/mol

---

CN(C)[C:1](O)=[O:2].ClC1=C([SH:3])CC1>>CN(C)[C:1](O)([OH:2])[S:3]C1=C(Cl)CC1
broken S3–H4; formed C1–S3, O2–H4
barrier 19.9 ± 0.8 kcal/mol; reaction energy +13.0 ± 0.8 kcal/mol

CN(C)C(=[O:1])[OH:2].S[C:3]1=[C:4](Cl)CC1>>CN(C)C([O:1][C@@:3]1(S)CC[C@@H:4]1Cl)=[O:2]
broken O2–H5; formed O1–C3, H5–C4
barrier 32.9 ± 0.8 kcal/mol; reaction energy -16.0 ± 0.8 kcal/mol

---

BrCN=[C:2]=[S:1].O=[S+:4]/[CH:3]=C1C=C/1[O-]>>O=C1C=C1[CH:3]1/[C:2](=N\CBr)[S:1][S:4]1=O
formed S1–S4, C2–C3
barrier 33.6 ± 0.9 kcal/mol; reaction energy -11.2 ± 0.8 kcal/mol

O=[S+]/C=C1C([O-])=[CH:2]\1.S=C=N[CH2:1]Br>>O=S=CC1=C([O-])[CH2:2]1.[S+]#C/N=[CH:1]\Br
broken C1–H3; formed H3–C2
barrier 34.5 ± 0.8 kcal/mol; reaction energy +32.2 ± 2.2 kcal/mol

O=[S+]/[CH:2]=C1C=C/1[O-].S=[C:1]=NCBr>>O=[S+][CH:2](C1=CC1=O)/[C:1]([S-])=N\CBr
formed C1–C2
barrier 35.6 ± 2.2 kcal/mol; reaction energy +30.3 ± 2.2 kcal/mol

O=[S+]/[CH:3]=C1C([O-])=[CH:4]\1.S=[C:1]=[N:2]CBr>>O=[S+][CH:3](C1=[C:4]=C1[O-])[C:1](=S)[NH:2]CBr
broken C4–H5; formed C1–C3, N2–H5
barrier 64.7 ± 2.5 kcal/mol; reaction energy +23.2 ± 2.2 kcal/mol

---

F[P:2]([OH:1])[CH:3]1CC1=[S:4]>>C1C([SH:4])=[CH:3]1.F[P:2]=[O:1]
broken O1–H5, P2–C3; formed S4–H5
barrier 26.3 ± 0.5 kcal/mol; reaction energy +27.6 ± 0.5 kcal/mol

OP(F)[CH:1]1C(=[S:3])[CH2:2]1>>OP(F)/[CH:1]=C1/[CH2:2][S:3]1
broken C1–C2; formed C2–S3
barrier 33.0 ± 2.1 kcal/mol; reaction energy -7.0 ± 0.5 kcal/mol

O[P:1](F)[CH:2]1CC1=[S:3]>>O[P:1](F)[S:3]C1=[CH:2]C1
broken P1–C2; formed P1–S3
barrier 47.3 ± 0.6 kcal/mol; reaction energy +9.6 ± 0.5 kcal/mol

F[P:2]([OH:1])[CH:3]1[CH2:4][C:5]1=S>>F[P:2]=[O:1].S=[C:5]=[CH:3][CH3:4]
broken O1–H6, P2–C3, C4–C5; formed C4–H6
barrier 55.0 ± 0.6 kcal/mol; reaction energy -3.5 ± 0.5 kcal/mol

O[P:1]([F:2])[CH:3]1C[C:4]1=S>>O/[P:1]=[CH:3]/C[C:4](=S)[F:2]
broken P1–F2, C3–C4; formed F2–C4
barrier 60.2 ± 0.6 kcal/mol; reaction energy +13.4 ± 0.5 kcal/mol

---

CC(C1(C(F)=[C:2]=[O:3])CC1)[OH:1]>>CC1C2(CC2)C(F)=[C:2]([OH:3])[O:1]1
broken O1–H4; formed O1–C2, O3–H4
barrier 40.4 ± 0.7 kcal/mol; reaction energy -12.3 ± 0.7 kcal/mol

CC(C1([C:2](F)=[C:3]=O)CC1)[OH:1]>>C[C@H]1C2(CC2)[C@H:2](F)[C:3](=O)[O:1]1
broken O1–H4; formed O1–C3, C2–H4
barrier 43.2 ± 0.7 kcal/mol; reaction energy -39.6 ± 0.7 kcal/mol

CC(C1([C:2](F)=[C:3]=O)CC1)[OH:1]>>C[C@H]1C2(CC2)[C@@H:2](F)[C:3](=O)[O:1]1
broken O1–H4; formed O1–C3, C2–H4
barrier 43.4 ± 0.7 kcal/mol; reaction energy -40.2 ± 0.7 kcal/mol

C[CH:1](O)C1([C:2](F)=[C:3]=O)CC1>>C[C@:1]1(O)C2(CC2)[C@:2]1(F)[CH:3]=O
broken C1–H4; formed C1–C2, C3–H4
barrier 45.2 ± 2.2 kcal/mol; reaction energy +1.8 ± 0.7 kcal/mol

C[CH:1]([OH:2])[C:3]1(C(F)=[C:4]=O)CC1>>C[CH:1]=[O:2].O=[CH:4]C(F)=[C:3]1CC1
broken C1–C3, O2–H5; formed C4–H5
barrier 53.6 ± 0.7 kcal/mol; reaction energy +12.7 ± 0.7 kcal/mol

O=C=C(F)C1([CH:2]([CH3:1])[OH:3])CC1>>O=C=C(F)C1([CH:2]=[CH2:1])CC1.[OH2:3]
broken C1–H4, C2–O3; formed O3–H4
barrier 70.4 ± 0.7 kcal/mol; reaction energy +16.1 ± 0.7 kcal/mol